[R]C=C[N+](=O)[O-] with diazomethane ([3+2] cycloaddition): calculated barriers for 5 substituents R (gas phase, no zero-point energy; relative to separate molecules; lowest routes found; machine-learned potential, ±0.8 kcal/mol)

R = dimethylphosphino: C=[N+]=[N-].CP(C)/C=C/[N+](=O)[O-] → CP(C)[C@@H]1CN=N[C@H]1[N+](=O)[O-]

R,barrier / kcal/mol,reaction energy / kcal/mol
H,7.3,-36.4
cyanomethyl,7.6,-34.8
oxiranyl,8.2,-35.0
aminomethyl,9.8,-34.9
dimethylphosphino,11.0,-34.2